Loss of hydrogen bromide: 6 computed examples (gas phase, no zero-point energy; products apart; closed-shell steps only; ±2 kJ/mol)

barrier, reaction energy in kJ/mol
CC(N)(Br)C(=O)Br>>Br.CC(=N)C(=O)Br  112  +71
CC[C@]1(Br)CCC[C@H]1C>>Br.CCC1=CCCC1C  174  +87
C=C(C)OCC(=S)Br>>Br.C=C(C)OC=C=S  214  +117
CC(N)(Br)C(=O)Br>>Br.C=C(N)C(=O)Br  304  +77
CP/C=C(\Br)C=C=N>>Br.CPC=C=CC#N  175  +30
CC[C@]1(Br)CCC[C@H]1C>>Br.C/C=C1/CCCC1C  183  +96